Computed activation energies (gas phase, electronic energies; closed-shell steps only)

product, barrier (kcal/mol)

Reactions of C[SiH2]O
C[SiH]=O.[H][H]	65.7 ± 0.2  (loss of hydrogen)
C.O=[SiH2]	69.6 ± 0.2  (loss of methane)
C=[SiH2].O	75.5 ± 0.2  (loss of water)
C=[SiH]O.[H][H]	84.8 ± 0.2  (loss of hydrogen)
OC[SiH3]	111.6 ± 0.2
C1O[SiH2]1.[H][H]	128.2 ± 0.2  (loss of hydrogen)

Reactions of C=C[SiH2]Cc1ccccc1
C1=C[C@@H]2C[C@H]3[SiH2]CC2=C[C@@H]13	65.9 ± 0.7
C=C1[SiH2]CC2=CCC=CC12	82.4 ± 0.8
C1=CC2=C[SiH2]CCC2C=C1	90.0 ± 2.1

Reactions of C[SiH2]SC
C=[SiH2].CS	75.4 ± 0.3  (loss of methanethiol)
C[SiH2]CS	76.2 ± 0.3
C=S.C[SiH3]	76.6 ± 0.3
C[SiH]1CS1.[H][H]	80.2 ± 0.3  (loss of hydrogen)
C.C[SiH]=S	83.0 ± 2.0  (loss of methane)
C=[SiH]SC.[H][H]	87.5 ± 0.3  (loss of hydrogen)
C[SiH](C)S	103.3 ± 2.0

Reactions of F[SiH2]Cc1ccccc1
F[SiH]1CC12C=CCC=C2	69.9 ± 0.7
C=C1C=CC([SiH2]F)C=C1	84.9 ± 0.7  ([1,5] shift of a group)
F[SiH2]/C=C1/C=CC=CC1	87.4 ± 0.7
F[SiH2]C=C1C=CCC=C1	100.3 ± 0.6  ([1,5] hydrogen shift)
F[SiH2]CC1=C=CC=CC1	110.3 ± 0.7  ([1,5] hydrogen shift)

Reactions of CS(=O)(=O)C[SiH2]c1ccc(C#N)cc1
CS(=O)(O)=C[SiH2]c1ccc(C#N)cc1	58.3 ± 1.0  ([1,3] hydrogen shift)

Reactions of c1ccc(CC[SiH2]c2ccncc2)cc1
C1=C[C@@H]2[C@H](C=N1)[Si@@H]2CCc1ccccc1	94.3 ± 1.1